Isomers, calculated energies in kcal/mol (electronic energies, gas phase; best shapes found; ±0.6 kcal/mol)

isomer,energy
ClCc1cccc(Cl)c1,0.0
C=C1C=CC(Cl)C(Cl)=C1,25.8
ClCC1=C=CC=C(Cl)C1,74.6

---

isomer,energy
N#CC(=O)CCC=O,0.0
N#CC1=CCC(O)O1,0.6
N#CC1(O)CC=CO1,4.4
N#C/C(O)=C\CC=O,7.7
N#CC(=O)C/C=C\O,8.9
N#CC(=O)C/C=C/O,9.6

---

isomer,energy
C[Si](C)(C)OCC(=O)CCC=O,0.0
C[Si](C)(C)C(=O)CCC(=O)CO,24.4
C[Si](C)(C)C(=O)CC(C=O)CO,32.8
C[Si](C)(C)C(=O)CCC1(O)CO1,43.6

---

isomer,energy
C#CC(=O)CCc1ccco1,0.0
C#CCC(=O)CCC(=O)C#C,28.2
C#C/C=C1\CCC(O)(C#C)O1,31.8
C#CCC1(O)CC=C(C#C)O1,32.2
C#CCC1=CCC(O)(C#C)O1,37.1